[R]C=CC with formonitrile oxide ([3+2] cycloaddition): calculated barriers against R (gas phase, electronic energies; relative to separate molecules; lowest routes found; from a machine-learned potential, ±0.5 kcal/mol)

R = mercapto: C#[N+][O-].C/C=C\S → C[C@H]1ON=C[C@H]1S

| R | barrier relative to R = H (kcal/mol) | reaction energy (kcal/mol) |
|---|---|---|
| H | 0 | -47 |
| acetamido | 1 | -44 |
| mercapto | 2 | -44 |
| vinyl | 2 | -43 |
| chloro | 3 | -45 |
(R = H: 12 kcal/mol)